[R]C=C=O with hydrogen bromide: calculated barriers against R (gas phase, electronic energies; relative to separate molecules; lowest routes found; from a machine-learned potential)

R = chloromethyl: Br.O=C=CCCl → ClCCBr.[C-]#[O+]

barrier, eV
Br.O=C=CF → FCBr.[C-]#[O+]: 0.98 ± 0.02
Br.CC(C)C=C=O → CC(C)CBr.[C-]#[O+]: 1.21 ± 0.02
Br.O=C=CCCl → ClCCBr.[C-]#[O+]: 1.27 ± 0.02
Br.O=C=Cc1ccc(Cl)cc1 → Clc1ccc(CBr)cc1.[C-]#[O+]: 1.40 ± 0.03
Br.O=C=Cc1ccncc1 → BrCc1ccncc1.[C-]#[O+]: 1.48 ± 0.03